Calculated reaction energies (electronic energies, gas phase; relative to separate molecules; products apart, ions in contact; closed-shell steps only)

reaction, reaction energy (kcal/mol)
CCCC1(O)CCON1C>>C=NC(O)(CCC)CCO  -27.3 ± 0.7
CCCC1(O)CCON1C>>CCCC(=O)N(C)OCC  -6.8 ± 0.7
C/N=C(\C=S)C(C)SC>>C=N[C@]1([C@@H](C)SC)CS1  -2.7 ± 0.7
C/N=C(\C=S)C(C)SC>>C=CSC.CN=C=CS  32.1 ± 0.6
C/N=C(\C=S)C(C)SC>>C[N-]/C(C=[SH+])=C(\C)SC  44.9 ± 2.1
C/N=C(\C=S)C(C)SC>>CN/C(C=S)=C(\C)SC  0.1 ± 0.6
CO[C@]1(O)C=C[C@H]2CC=C1O2>>C=C[C-]1[O+]=CC=CC1(O)OC  4.5 ± 0.5
CO[C@]1(O)C=C[C@H]2CC=C1O2>>C=C[C@]12OC=C[C@H]1[C@@]2(O)OC  -3.9 ± 0.4
CO[C@]1(O)C=C[C@H]2CC=C1O2>>CO.O=C1C=CC2CC=C1O2  10.5 ± 0.5
CO[C@]1(O)C=C[C@H]2CC=C1O2>>CO[C@@]1(O)C(=O)[C@H]2CC=C[C@H]21  -31.4 ± 0.5
CO[C@]1(O)C=C[C@H]2CC=C1O2>>COC(=O)/C=C\C1CC=CO1  -41.0 ± 0.4
CO[C@]1(O)C=C[C@H]2CC=C1O2>>C=CC1CC=C(C(=O)OC)O1  -39.2 ± 0.4
CO[C@]1(O)C=C[C@H]2CC=C1O2>>C=O.OC1=CCC2CC=C1O2  21.5 ± 0.5
C/C=C(/C)C(O)C(=O)Cl>>C/C=C(/C)C=O.Cl.[C-]#[O+]  15.4 ± 0.6
C/C=C(/C)C(O)C(=O)Cl>>C/C=C(/C)C(=O)C=O.Cl  19.1 ± 0.6
C/C=C(/C)C(O)C(=O)Cl>>C=C/C(C)=C\O.O=CCl  25.3 ± 0.6
C/C=C(/C)C(O)C(=O)Cl>>C/C=C(/C)[C@H]1O[C@]1(O)Cl  25.0 ± 0.6
C/C=C(/C)C(O)C(=O)Cl>>CC[C@]1(C)O[C@@H]1C(=O)Cl  8.7 ± 0.6
C/C=C(/C)C(O)C(=O)Cl>>CC[C@]1(C)O[C@H]1C(=O)Cl  9.0 ± 0.6
C/C=C(/C)C(O)C(=O)Cl>>C/C=C(C)\C(O)=C(/O)Cl  14.8 ± 0.6
CNC.CS/C=C/[N+](=O)[O-]>>C=[NH+]C.CS/C=C/N([O-])O  39.1 ± 2.1
COCCC1(N)OCS1>>C=S.COCCC(N)=O  -3.7 ± 0.7
COCCC1(N)OCS1>>C=O.COCCC(N)=S  0.4 ± 0.7
Br.CS(=O)(=O)/C=C\[N+](=O)[O-]>>CS(=O)(=O)/C=C\Br.O=NO  -7.2 ± 0.8
Nc1ccsc1.S/C=C1\C[SiH2]1>>N[C@]1([C@@]2(C=S)C[SiH2]2)C=CSC1  -13.8 ± 0.8
Nc1ccsc1.S/C=C1\C[SiH2]1>>N[C@]1([C@]2(C=S)C[SiH2]2)C=CSC1  -13.3 ± 0.8
Nc1ccsc1.S/C=C1\C[SiH2]1>>N=C1C=CS[C@H]1[C@H](S)[C@H]1C[SiH2]1  -19.2 ± 0.8
Nc1ccsc1.S/C=C1\C[SiH2]1>>NC1=CS[C@H]([C@@]2(C=S)C[SiH2]2)C1  -16.9 ± 0.8
Nc1ccsc1.S/C=C1\C[SiH2]1>>NC1=C[C@H]([Si@H]2C/C2=C\S)SC1  -14.4 ± 0.8
Nc1ccsc1.S/C=C1\C[SiH2]1>>NC1=CCS[C@H]1[Si@@H]1C/C1=C\S  -14.8 ± 0.8
Nc1ccsc1.S/C=C1\C[SiH2]1>>S[C@H](Nc1ccsc1)[C@@H]1C[SiH2]1  -23.2 ± 0.8
C[S+](O)C/C=N\O>>C[S+]1CC=NO1.O  -0.5 ± 0.5
C[S+](O)C/C=N\O>>C/[S+]=C/C=N\O.O  0.8 ± 0.5
C[S+](O)C/C=N\O>>C=[S+]C/C=N\O.O  10.9 ± 0.5
C[S+](O)C/C=N\O>>C/[S+]=C\C=N/O.O  5.1 ± 0.5
C1=NC=NNC1.N[C@H]1C[C@@H]1C=O>>N[C@H]1C[C@@H]1[C@H](O)[C@H]1N=CCN=N1  -6.8 ± 0.8
CN(N)O.COCSCO>>COCNN(C)O.OCS  6.1 ± 0.7
CN(N)O.COCSCO>>CN=O.COC.N.O=CS  14.5 ± 0.7
C=C[N+](=O)[O-]>>[O-][N+]1=CCO1  20.9 ± 0.3
C=C[N+](=O)[O-]>>C=CON=O  -0.3 ± 0.3
C=C[N+](=O)[O-]>>C#C.O=NO  31.1 ± 0.4
C=C[N+](=O)[O-]>>C=C=[N+]([O-])O  39.1 ± 0.3